Isomers, calculated energies in kJ/mol (gas phase, no zero-point energy; best shapes found; from a machine-learned potential, ±1.3 kJ/mol)

C=C/C=C(C)/C=C/C  0
C=CCC(=C)/C=C/C  27
C=C(/C=C/C)C1CC1  49
C=C/C=C(\C)C1CC1  50